Computed reactions and barriers (gas phase, no zero-point energy; reactants and products apart; ±0.4 kcal/mol)

CO[CH2:1][F:2].[BrH:3]>>CO[CH2:1][Br:3].[FH:2]
broken C1-F2, Br3-H4; formed C1-Br3, F2-H4
Ea = 30.9 kcal/mol, reaction energy -3.4 kcal/mol

FC[O:1][CH3:2].[BrH:3]>>FC[OH:1].[CH3:2][Br:3]
broken O1-C2, Br3-H4; formed O1-H4, C2-Br3
Ea = 53.3 kcal/mol, reaction energy -3.2 kcal/mol

C[O:2][CH2:1]F.[BrH:3]>>C[OH:2].F[CH2:1][Br:3]
broken C1-O2, Br3-H4; formed C1-Br3, O2-H4
Ea = 55.6 kcal/mol, reaction energy 5.5 kcal/mol

FCO[CH3:1].[BrH:2]>>FCO[CH2:1][Br:2].[H:3][H:4]
broken C1-H3, Br2-H4; formed C1-Br2, H3-H4
Ea = 77.7 kcal/mol, reaction energy 14.5 kcal/mol